Computed reactions, easiest found (gas phase, no zero-point energy; reactants and products apart; closed-shell steps only)

reaction, barrier, reaction energy (kJ/mol)
C=C1N=C(C)CC1N>>C=C1CC(N)C(=C)N1  303 ± 2  22 ± 2
C=C1N=C(C)CC1N>>CC1=CC(N)C(C)=N1  317 ± 2  0 ± 2
C=C1N=C(C)CC1N>>C[C-]1CC2[NH2+]CC2=N1  325 ± 2  322 ± 2
C=C1N=C(C)CC1N>>C=C1[N-]C(C)CC1=[NH2+]  331 ± 9  172 ± 9
C=C1N=C(C)CC1N>>C=C(C=N)N=C(C)C  416 ± 2  58 ± 2
C[C@](F)(Cl)[Si@@H]1NO1>>C[C@]1(Cl)ON[Si@H]1F  85 ± 2  -138 ± 2
C[C@](F)(Cl)[Si@@H]1NO1>>C/C(Cl)=[Si]1/NO1.F  312 ± 2  192 ± 2
CN1CC(=O)O1.[SiH3]CC1CC1>>C=CCCC(=O)CN(C)O[SiH3]  256 ± 3  -163 ± 3
O=C1NC(Br)C=C1Cl>>O=C1NC=CC1(Cl)Br  155 ± 9  31 ± 2
O=C1NC(Br)C=C1Cl>>Br.O=C1N=CC=C1Cl  157 ± 2  135 ± 3
O=C1NC(Br)C=C1Cl>>OC1=NC(Br)C=C1Cl  233 ± 2  52 ± 2
O=C1NC(Br)C=C1Cl>>O=C1N[C@H]2[C@@H](Br)[C@@]12Cl  236 ± 2  169 ± 2
O=C1NC(Br)C=C1Cl>>[O-]C1=C(Cl)CC(Br)=[NH+]1  239 ± 2  160 ± 2
O=C1NC(Br)C=C1Cl>>O=C=NC(Br)/C=C/Cl  401 ± 2  65 ± 2
C=CO/C(C(C)=C=O)=C(/F)Cl>>C=COC1=C(C)C(=O)C1(F)Cl  101 ± 3  -51 ± 3
C=CO/C(C(C)=C=O)=C(/F)Cl>>C=C1C(=O)CCO/C1=C(/F)Cl  190 ± 3  -96 ± 3
C=CO/C(C(C)=C=O)=C(/F)Cl>>C=C1C(=O)C(C)O/C1=C(/F)Cl  218 ± 3  -111 ± 3
C=CO/C(C(C)=C=O)=C(/F)Cl>>Cc1c(C(F)Cl)occc1=O  233 ± 3  -190 ± 3
C[C@H]1[C@H](N)[C@H]1Cl.O=CSCS>>C[C@@H]1[C@H](Cl)[C@H]1NC=O.SCS  119 ± 3  -24 ± 3
C[C@H]1[C@H](N)[C@H]1Cl.O=CSCS>>C[C@H]([C@H](Cl)C=N)[C@H](O)SCS  171 ± 3  -83 ± 3
C[C@H]1[C@H](N)[C@H]1Cl.O=CSCS>>C[C@@H]1[C@H](Cl)[C@H](SCS)O[C@H]1N  181 ± 3  -122 ± 3
OC1(Cl)OCC=C1F>>Cl.O=C1OCC=C1F  68 ± 2  -28 ± 2
OC1(Cl)OCC=C1F>>Cl.Oc1occc1F  114 ± 2  41 ± 2
OC1(Cl)OCC=C1F>>OC1=C(F)C(Cl)CO1  123 ± 2  20 ± 2
OC1(Cl)OCC=C1F>>C=CC(F)(Cl)C(=O)O  180 ± 2  -52 ± 2
OC1(Cl)OCC=C1F>>O=C(Cl)/C(F)=C\CO  188 ± 2  1 ± 2
OC1(Cl)OCC=C1F>>Fc1ccoc1Cl.O  292 ± 2  37 ± 2
OC1(Cl)OCC=C1F>>OC1COC(Cl)=C1F  310 ± 2  52 ± 2
OC1(Cl)OCC=C1F>>O=C(Cl)OC/C=C/F  358 ± 2  -26 ± 2
CC1=C(C#N)C(Cl)C1>>C=C(C)/C(C#N)=C/Cl  140 ± 2  -17 ± 2
CC1=C(C#N)C(Cl)C1>>C=C1CC=C1C#N.Cl  226 ± 2  96 ± 2
CC1=C(C#N)C(Cl)C1>>C=C1CC(Cl)C1=C=N  282 ± 2  118 ± 2
CC1=C(C#N)C(Cl)C1>>N#C[C@]12C[C@H]1C[C@@H]2Cl  294 ± 9  45 ± 2
CC1=C(C#N)C(Cl)C1>>CC1=CC(Cl)C1=C=N  411 ± 2  124 ± 2